Calculated barriers (gas phase, no zero-point energy; relative to separate molecules; closed-shell steps only; machine-learned potential)

From C=C(O)C(C)=S.N=C1[C@H]2O[C@@]12F
1. CC(=S)C(=O)C[C@@]1(N)[C@H]2O[C@]21F; barrier 81 ± 4 kJ/mol

* * *

From C#CCC/C=C/CCl
1. C=C=C.C=C=CCCl; barrier 295 ± 2 kJ/mol
2. C=C1CC1/C=C/CCl; barrier 327 ± 9 kJ/mol
3. C=C1CCC=C1CCl; barrier 329 ± 2 kJ/mol
4. C=C1CC/C1=C/CCl; barrier 388 ± 9 kJ/mol
5. C#C.C=C/C=C/CCl; barrier 456 ± 3 kJ/mol

* * *

From OB(O)C/C=C/[SiH3]
1. C=CC[SiH3].O=BO; barrier 193 ± 2 kJ/mol
2. C=CC([SiH3])B(O)O; barrier 202 ± 2 kJ/mol
3. C/C=C/[SiH3].O=BO; barrier 293 ± 2 kJ/mol
4. OB(O)/C=C\C[SiH3]; barrier 332 ± 2 kJ/mol
5. OB1CCC([SiH3])O1; barrier 335 ± 2 kJ/mol

* * *

From C#C/C=C/C=C.N[SiH]1CN1
1. C#CC/C=C\C[Si]1(N)CN1; barrier 115 ± 3 kJ/mol
2. C#C[C@H]1C=CCCN[Si@@H]1N; barrier 124 ± 3 kJ/mol
3. C=C=C[C@H](C=C)[Si@@]1(N)CN1; barrier 144 ± 3 kJ/mol
4. C=CCC=C=C[Si]1(N)CN1; barrier 147 ± 3 kJ/mol
5. C#C[C@H](/C=C\C)[C@H]1N[Si@H]1N; barrier 202 ± 9 kJ/mol
6. C=CCC=C=CN[SiH]1CN1; barrier 239 ± 3 kJ/mol
7. C#C/C=C/[C@H](C)N1C[Si@@H]1N; barrier 251 ± 3 kJ/mol

* * *

From CC(=O)O.O=CCCO
1. CC(=O)OC(O)CCO; barrier 47 ± 2 kJ/mol
2. C=C(O)OC(O)CCO; barrier 168 ± 2 kJ/mol
3. CC(O)(O)O/C=C\CO; barrier 175 ± 2 kJ/mol
4. CC(O)(O)O/C=C/CO; barrier 177 ± 2 kJ/mol
5. CC(=O)OCCC=O.O; barrier 187 ± 2 kJ/mol

* * *

From N#CCCC(=O)Cc1ccccc1
1. N#CCC/C(O)=C\c1ccccc1; barrier 280 ± 4 kJ/mol